Computed activation energies (gas phase, no zero-point energy; relative to separate molecules)

CO/C=C(\N)[CH:1]([NH2:2])[NH2:3]>>CO/C=C(\N)[CH:1]=[NH:3].[NH3:2]
broken C1-N2, N3-H4; formed N2-H4
Ea = 228 ± 2 kJ/mol

NC(N)/C(=[CH:3]/[O:2][CH3:1])[NH2:4]>>NC(N)C([CH:3]([CH3:1])[OH:2])=[NH:4]
broken C1-O2, N4-H5; formed C1-C3, O2-H5
Ea = 301 ± 3 kJ/mol

CO/[CH:1]=[C:2](\N)[CH:3](N)N>>CO[C@H:1]1[C@@H:2](N)[C:3]1(N)N
broken C3-H4; formed C1-C3, C2-H4
Ea = 311 ± 2 kJ/mol

CO/C=[C:1](\N)[CH:2](N)N>>CO/C=[CH:1]\N.N[C:2]N
broken C1-C2, C2-H3; formed C1-H3
Ea = 335 ± 2 kJ/mol

CO/[CH:1]=[C:2](\N)C(N)[NH2:3]>>CO[C@H:1]1[C@H:2](N)[C@@H](N)[NH:3]1
broken N3-H4; formed C1-N3, C2-H4
Ea = 360 ± 2 kJ/mol

C=NO[CH2:1]C=[S:2].OCO/[CH:3]=[CH:4]/Br>>C=NO/[CH:1]=C/[S:2][CH:3](OCO)[CH2:4]Br
broken C1-H5; formed S2-C3, H5-C4
Ea = 118 ± 4 kJ/mol

OCO/[CH:2]=[CH:3]/Br.S=CCON=[CH2:1]>>OCO[CH2:2][CH2:3]Br.S=CCO[N+]#[C-:1]
broken C1-H4, C1-H5; formed H4-C2, H5-C3
Ea = 306 ± 9 kJ/mol